Lowest calculated barriers found (electronic energies, gas phase; reactants and products apart; closed-shell steps only; ±0.8 kcal/mol)

reaction, barrier, reaction energy (kcal/mol)
CC(N)CCP.CC(O)C(=N)Cl >> CC(CCP)NC(=N)Cl.CCO  88  -2
CC(N)CCP.CC(O)C(=N)Cl >> C[C@@H](O)[C@](N)(Cl)[C@@](C)(N)CCP  90  -12
C/N=C1\CN=CC1NC >> C=N.CNC1=CC=NC1  54  11